Loss of hydrogen: 6 computed examples (gas phase, no zero-point energy; products apart; closed-shell steps only)

(reaction energy; eV)
N=NC(N)(O)CC[SiH3] | N=NC1(N)CC[SiH2]O1.[H][H] | -0.39 ± 0.02
[BH3-]/[NH+]=C/CC | BN=CCC.[H][H] | 0.45 ± 0.02
C=C(C)[Si](C)(C)C1=NNON1 | C=C(C)[Si](C)(C)c1nnon1.[H][H] | -0.57 ± 0.03
C/C(Br)=C(\S)OC=O | C=C(Br)C(=S)OC=O.[H][H] | 1.51 ± 0.02
CC=C=C(N)N | CC#CC(=N)N.[H][H] | 0.92 ± 0.02
BrC1CC=CC1 | BrC1C=CC=C1.[H][H] | 1.46 ± 0.02